[3,3] sigmatropic shift: 12 computed examples (gas phase, electronic energies)

barrier, reaction energy in kcal/mol
C=C(C)NC(F)(CC=O)N=S | CC(=N)CS/N=C(/F)CC=O | 15.1 ± 2.2 | -24.7 ± 2.1
C=C(C)NC(F)(CC=O)N=S | C=COS/N=C(/F)NC(=C)C | 26.2 ± 2.1 | 0.1 ± 2.1
C=C1COC(=C=N)C(C)SC1 | C=C1CSC(C)C(=O)C(=N)C1 | 27.9 ± 0.8 | -37.8 ± 0.8
C=C=CC(C)(O)OC(=C)C | C=C(/C=C(\C)O)CC(C)=O | 28.6 ± 0.4 | -31.1 ± 0.4
C/C=C1/OCC=CCS1 | C=C[C@@H]1CSC(=O)[C@H]1C | 30.9 ± 0.6 | -32.5 ± 0.6
C/C=C(/F)OC1(Br)CCC1=O | CC(OC1=C(Br)CC1)C(=O)F | 31.0 ± 0.8 | -13.0 ± 0.8
C=NC(C)(C=C=C(O)F)NO | C#CC(O)(F)C/N=C(\C)NO | 34.1 ± 0.8 | -16.2 ± 0.8
CC(=O)[S+]=C=NCCC#N | C=C=N/C(N=C)=[S+]\C(C)=O | 46.7 ± 0.7 | 30.3 ± 0.8
C=CC(C)(CC=O)SS | C=COC/C=C(\C)SS | 47.4 ± 0.6 | 15.5 ± 0.6
C=NC(=C)C(C)C(C)=O | C=C=NCO/C(C)=C/C | 48.5 ± 0.6 | 25.9 ± 0.6
C=C1CN(N=O)C1C | C=C1CON=NC1C | 48.5 ± 0.6 | -12.5 ± 0.6
C=C(SC)SC(Br)=C=O | CSC(=S)COC#CBr | 52.3 ± 0.6 | 34.0 ± 0.6